Computed reactant, transition state and product (gas phase, no zero-point energy; ±1.5 kJ/mol)

Br[C@]12O[C@H]1S2 → O=C(Br)C=S

6
reactant, positions in Å
Br 2.05 -0.95 -0.47
C 0.47 -0.00 -0.40
O 0.27 1.22 0.32
C -0.66 0.09 0.41
S -1.08 -0.07 -1.34
H -1.02 -0.35 1.32

6
transition state, 8 kJ/mol above the reactant
Br 1.91 -1.09 -0.64
C 0.48 0.02 -0.24
O 0.51 1.22 0.36
C -0.69 0.07 0.50
S -1.26 0.08 -1.13
H -1.01 -0.16 1.50

6
product, -249 kJ/mol relative to the reactant
Br 1.83 -1.06 -0.49
C 0.66 0.35 0.14
O 1.06 1.41 0.46
C -0.77 -0.09 0.18
S -1.71 -0.09 -1.12
H -1.12 -0.37 1.17

Bond lengths, start to saddle to product (Å; atoms in order): C2–S5 1.82, 1.96, 2.72; O3–C4 1.46, 1.66, 2.39


C[C@H]1O[C@@]2(N)N[C@H]2P1 → C[C@H]1OC(=N)[C@@H](N)P1

17
reactant, positions in Å
C -0.99 -1.94 0.35
C -0.22 -1.20 -0.72
O -0.73 0.13 -0.92
C 0.02 1.09 -0.28
N -0.29 2.36 -0.83
N 0.25 0.86 1.15
C 1.36 0.68 0.14
P 1.63 -1.05 -0.38
H -0.62 -2.96 0.43
H -0.88 -1.45 1.31
H -2.05 -1.98 0.09
H -0.35 -1.69 -1.68
H 0.16 3.11 -0.32
H -1.29 2.51 -0.81
H 0.38 1.76 1.61
H 2.18 1.40 0.12
H 1.61 -1.63 0.91

17
transition state, 123 kJ/mol above the reactant
C -1.09 -1.83 0.21
C -0.17 -1.25 -0.84
O -0.69 0.13 -1.14
C -0.04 1.07 -0.56
N -0.51 2.29 -0.67
N 0.70 1.01 1.59
C 1.16 0.80 0.30
P 1.61 -1.05 -0.33
H -0.79 -2.86 0.41
H -1.00 -1.26 1.13
H -2.12 -1.83 -0.13
H -0.27 -1.74 -1.80
H -0.14 2.94 0.01
H -1.42 2.45 -1.07
H 1.48 1.32 2.17
H 1.99 1.41 -0.07
H 1.46 -1.59 0.96

17
product, -110 kJ/mol relative to the reactant
C -1.16 -2.26 -0.49
C -0.22 -1.10 -0.72
O -0.98 0.12 -0.69
C -0.33 1.17 -0.14
N -0.85 2.30 0.08
N 1.58 1.70 1.29
C 1.12 0.88 0.18
P 1.16 -0.95 0.52
H -0.62 -3.20 -0.57
H -1.60 -2.19 0.50
H -1.96 -2.25 -1.23
H 0.23 -1.18 -1.72
H 1.06 2.57 1.27
H -1.82 2.31 -0.20
H 2.56 1.90 1.20
H 1.68 1.04 -0.75
H 0.30 -0.88 1.64

Bond lengths, start to saddle to product (Å; atoms in order): C4–N6 1.47, 2.27, 2.44; N5–H13 1.01, 1.01, 2.27; N6–H13 2.68, 2.63, 1.01


C=C/C=C(/C)COC → C/C=C\C(C)=C\OC ([1,5] hydrogen shift)

20
reactant, positions in Å
C -1.11 2.23 -1.27
C -1.97 1.41 -0.65
C -1.69 0.59 0.53
C -0.57 -0.10 0.80
C -0.43 -0.88 2.08
C 0.61 -0.15 -0.12
O 1.18 -1.44 -0.08
C 2.28 -1.54 -0.96
H -1.41 2.80 -2.13
H -0.10 2.36 -0.91
H -2.99 1.37 -1.01
H -2.50 0.52 1.25
H -0.27 -1.93 1.87
H 0.44 -0.53 2.64
H -1.32 -0.76 2.70
H 0.32 0.11 -1.14
H 1.37 0.59 0.20
H 2.66 -2.55 -0.88
H 1.98 -1.35 -1.99
H 3.06 -0.83 -0.68

20
transition state, 139 kJ/mol above the reactant
C -0.82 1.61 -1.39
C -1.86 1.44 -0.45
C -1.66 0.74 0.74
C -0.55 -0.09 0.94
C -0.65 -1.24 1.89
C 0.56 -0.03 0.05
O 1.33 -1.18 0.04
C 2.43 -1.07 -0.83
H -1.12 1.84 -2.41
H 0.06 2.17 -1.09
H -2.88 1.63 -0.74
H -2.50 0.61 1.41
H -0.79 -2.18 1.35
H 0.26 -1.35 2.47
H -1.50 -1.11 2.56
H -0.11 0.42 -1.12
H 1.17 0.87 0.04
H 2.99 -2.00 -0.76
H 2.10 -0.92 -1.87
H 3.08 -0.24 -0.55

20
product, -18 kJ/mol relative to the reactant
C -1.06 1.30 -1.89
C -1.79 1.41 -0.60
C -1.58 0.69 0.52
C -0.55 -0.33 0.75
C -0.99 -1.59 1.45
C 0.72 -0.12 0.38
O 1.69 -1.05 0.59
C 2.97 -0.65 0.13
H -1.76 1.32 -2.73
H -0.37 2.14 -2.04
H -2.60 2.13 -0.57
H -2.26 0.86 1.35
H -1.69 -2.15 0.83
H -0.14 -2.22 1.68
H -1.50 -1.34 2.37
H -0.48 0.38 -1.95
H 1.04 0.81 -0.07
H 3.65 -1.46 0.35
H 2.96 -0.46 -0.94
H 3.30 0.25 0.66

Changing bonds at start, saddle and product (Å; atoms numbered as listed): C6–H16 1.09, 1.42, 2.67; C1–H16 2.56, 1.42, 1.09